Computed reactions and their energies (electronic energies, gas phase; products apart; closed-shell steps only; from a machine-learned potential)

Reactant: O=C(O)c1cnco1
Product: O=C=O.c1cocn1
Reaction energy: -21 ± 2 kJ/mol

Reactant: O=C(O)c1cnco1
Product: [C-]#[N+]/C=C(\O)C(=O)O
Reaction energy: +115 ± 2 kJ/mol

Reactant: O=C(O)c1cnco1
Product: O=C1OC12CN=CO2
Reaction energy: +162 ± 2 kJ/mol

Reactant: O=C(O)c1cnco1
Product: O=C(O)c1c[nH+][c-]o1
Reaction energy: +126 ± 2 kJ/mol

---

Reactant: C=C=C(O)/N=C(/C)C#CC
Product: C=C1C(C)=C=C(C)N=C1O
Reaction energy: -79 ± 9 kJ/mol

Reactant: C=C=C(O)/N=C(/C)C#CC
Product: C=C=C=NC(C)=C=C(C)O
Reaction energy: +45 ± 3 kJ/mol

---

Reactant: CS/C=C(\C)C1CO1
Product: CS/C=C(\C)CC=O
Reaction energy: -88 ± 2 kJ/mol

Reactant: CS/C=C(\C)C1CO1
Product: CSC/C(C)=C\C=O
Reaction energy: -99 ± 2 kJ/mol

Reactant: CS/C=C(\C)C1CO1
Product: CS/C=C(\C)C(C)=O
Reaction energy: -132 ± 2 kJ/mol